[R]CN=C=S with hydroxyborane (addition): calculated barriers for 8 substituents R (gas phase, electronic energies; relative to separate molecules; lowest routes found; ±3 kJ/mol)

R = 2-oxopropyl: BO.CC(=O)CCN=C=S → BO/C(S)=N\CCC(C)=O

R,barrier relative to R = H / kJ/mol,reaction energy / kJ/mol
2-oxopropyl,-5,+20
cyclobutyl,+1,+26
methyl,0,+25
4-cyanophenyl,-2,+20
aminomethyl,0,+23
trimethylsilyl,-2,+25
bromo,+2,+8
H,0,+22
(R = H: 190 kJ/mol)